Easiest reactions found, calculated (gas phase, electronic energies; reactants and products apart; closed-shell steps only; from a machine-learned potential)

Reactions of CC(=C=CC(C)N)CN
1. C#CC(C)CN.CC=N; barrier 52.1 ± 0.6 kcal/mol, energy change 20.8 ± 0.6 kcal/mol
2. CC(=C=[C-]C(C)N)C[NH3+]; barrier 60.9 ± 0.7 kcal/mol, energy change 55.5 ± 0.6 kcal/mol
3. C#CC(C)CN.C=CN; barrier 62.3 ± 0.6 kcal/mol, energy change 23.8 ± 0.6 kcal/mol
4. C=CC=C=C(C)CN.N; barrier 71.2 ± 0.6 kcal/mol, energy change 13.7 ± 0.6 kcal/mol
5. CC1=C[C@H]([C@H](C)N)NC1; barrier 76.6 ± 0.6 kcal/mol, energy change -23.4 ± 0.6 kcal/mol
6. C=C=C(C)CN.CC=N; barrier 96.0 ± 0.7 kcal/mol, energy change 19.8 ± 0.6 kcal/mol


Reactions of C#CCSC1(C)CPO1
1. C#CCSC(=C)C.O=P; barrier 31.8 ± 0.6 kcal/mol, energy change 22.0 ± 0.6 kcal/mol
2. C#CCSPCC(C)=O; barrier 46.1 ± 0.6 kcal/mol, energy change -16.1 ± 0.6 kcal/mol
3. C#CCSC(C)=O.C=P; barrier 54.5 ± 0.6 kcal/mol, energy change 17.9 ± 0.6 kcal/mol
4. CC(=O)CP/C=C1/CS1; barrier 66.7 ± 2.1 kcal/mol, energy change -15.7 ± 0.6 kcal/mol
5. C=C=CCPOC(C)=S; barrier 71.4 ± 0.6 kcal/mol, energy change -8.9 ± 0.7 kcal/mol


Reactions of CSC/C(=N\O)OC=N
1. C#N.CSCC(=O)NO; barrier 26.8 ± 0.6 kcal/mol, energy change -3.0 ± 0.6 kcal/mol
2. C=C(N=O)OC=N.CS; barrier 52.6 ± 0.6 kcal/mol, energy change 40.3 ± 0.6 kcal/mol


Reactions of CCC(=O)PCCCO
1. CCC1OP1CCCO; barrier 68.8 ± 2.1 kcal/mol, energy change 5.8 ± 0.6 kcal/mol
2. C/C=C(\O)PCCCO; barrier 72.7 ± 0.6 kcal/mol, energy change 11.9 ± 0.6 kcal/mol
3. C=CCPC(=O)CC.O; barrier 73.2 ± 0.6 kcal/mol, energy change 11.4 ± 0.6 kcal/mol
4. CC.O=C=PCCCO; barrier 75.9 ± 0.6 kcal/mol, energy change 16.8 ± 0.6 kcal/mol
5. C=PC(=O)CC.CCO; barrier 93.6 ± 2.1 kcal/mol, energy change 25.6 ± 0.6 kcal/mol
6. C=O.CCPC(=O)CC; barrier 94.7 ± 0.7 kcal/mol, energy change 19.3 ± 0.6 kcal/mol
7. C=CC.CCC(=O)PO; barrier 95.9 ± 0.6 kcal/mol, energy change 5.7 ± 0.6 kcal/mol


Reactions of C=C1[C@H](N)ON1[C@H](C)CF
1. C=CCF.CC1=NOC1N; barrier 50.4 ± 0.7 kcal/mol, energy change 12.0 ± 0.7 kcal/mol
2. C=C(C=N)N(O)C(C)CF; barrier 56.9 ± 0.7 kcal/mol, energy change -3.5 ± 0.7 kcal/mol
3. C/C(C=N)=[N+](/[O-])C(C)CF; barrier 67.5 ± 0.7 kcal/mol, energy change -14.0 ± 0.7 kcal/mol


Reactions of C/C(CS)=C1/CCC=N1
1. C[C@]1([C@H]2CCC=N2)CS1; barrier 55.1 ± 0.6 kcal/mol, energy change 0.2 ± 0.6 kcal/mol
2. C=C(CS)[C-]1CCC=[NH+]1; barrier 59.0 ± 0.7 kcal/mol, energy change 33.5 ± 0.6 kcal/mol
3. CC1(C2=NCCC2)CS1; barrier 62.9 ± 0.7 kcal/mol, energy change -2.6 ± 0.6 kcal/mol
4. C=C(CS)C1=NCCC1; barrier 83.4 ± 0.6 kcal/mol, energy change 0.1 ± 0.6 kcal/mol
5. C/C(=C/S)C1=NCCC1; barrier 93.8 ± 0.6 kcal/mol, energy change -2.1 ± 0.6 kcal/mol


Reactions of CCCN1CCCC1(Br)CF
1. Br.CCCN1CCC/C1=C\F; barrier 25.6 ± 0.8 kcal/mol, energy change 27.2 ± 0.8 kcal/mol
2. C=CC.FCC1(Br)CCCN1; barrier 86.1 ± 0.8 kcal/mol, energy change 22.4 ± 0.8 kcal/mol


Reactions of O[C@H]1OCCC[C@@H]1Cl
1. O=CC(Cl)CCCO; barrier 47.8 ± 0.6 kcal/mol, energy change 12.0 ± 0.6 kcal/mol
2. O[C@H](Cl)[C@H]1CCCO1; barrier 61.0 ± 0.6 kcal/mol, energy change 6.3 ± 0.6 kcal/mol
3. Cl.OC1C=CCCO1; barrier 62.8 ± 0.6 kcal/mol, energy change 19.4 ± 0.6 kcal/mol
4. Cl.OC1=CCCCO1; barrier 65.9 ± 0.6 kcal/mol, energy change 15.2 ± 0.6 kcal/mol
5. O=COCCCCCl; barrier 84.7 ± 0.6 kcal/mol, energy change -1.7 ± 0.6 kcal/mol
6. CCCC(Cl)C(=O)O; barrier 90.3 ± 0.6 kcal/mol, energy change -13.5 ± 0.6 kcal/mol


Reactions of C=C=C(C)B(C)N
1. CB=N.CC#CC; barrier 54.0 ± 0.5 kcal/mol, energy change 33.3 ± 0.5 kcal/mol
2. CB(N)C1(C)C=C1; barrier 68.0 ± 0.5 kcal/mol, energy change 26.9 ± 0.5 kcal/mol
3. C=C=CC.CB=N; barrier 85.8 ± 0.5 kcal/mol, energy change 37.4 ± 0.5 kcal/mol
4. CC#CB(N)CC; barrier 108.2 ± 0.5 kcal/mol, energy change -3.8 ± 0.5 kcal/mol
5. CB1NCC=C1C; barrier 113.1 ± 0.5 kcal/mol, energy change -20.7 ± 0.5 kcal/mol


Reactions of CC(C)=C(Cl)NCO
1. C=O.CC(C)C(=N)Cl; barrier 36.4 ± 0.6 kcal/mol, energy change 10.1 ± 0.6 kcal/mol
2. C=O.CC(C)=C(N)Cl; barrier 49.3 ± 0.6 kcal/mol, energy change 18.0 ± 0.6 kcal/mol
3. C=NC(Cl)=C(C)C.O; barrier 57.6 ± 0.6 kcal/mol, energy change 9.5 ± 0.6 kcal/mol
4. C/C(Cl)=C(\C)NCO; barrier 78.1 ± 0.6 kcal/mol, energy change -2.6 ± 0.6 kcal/mol


Reactions of C=CC(=S)OCN
1. C=CC(=O)S.C=N; barrier 23.3 ± 0.5 kcal/mol, energy change 18.6 ± 0.5 kcal/mol
2. NCOC1=CCS1; barrier 43.5 ± 0.5 kcal/mol, energy change 15.1 ± 0.5 kcal/mol
3. C=C=C(S)OCN; barrier 69.0 ± 0.6 kcal/mol, energy change 32.6 ± 0.5 kcal/mol


Reactions of C[S+]1[BH-]2CC21.N[C@]12CC[C@H]1O2
1. CSC1C[BH-]1[O+]1C2CCC21N; barrier -0.4 ± 0.8 kcal/mol, energy change -18.5 ± 0.8 kcal/mol
2. C[S+]1[BH-]=CC1C1CCC1(N)O; barrier 57.4 ± 0.8 kcal/mol, energy change -44.7 ± 0.8 kcal/mol